Computed reactions and their energies (gas phase, no zero-point energy; reactants and products apart; closed-shell steps only)

# C=C(C=O)C(N)(Cl)/C=N/S
* C=C(C=O)C(=N)/C=N/S.Cl, energy change 11.1 ± 0.7 kcal/mol

* * *

# C/C(=C\F)ON
* C=C=CF.NO, energy change 34.5 ± 0.4 kcal/mol

* * *

# C=CC(N)=S.CN1SC([O-])=C=[S+]1
* CN1SC(=O)[C@]2(C[C@H]2C(N)=S)S1, energy change -53.0 ± 0.8 kcal/mol
* CN1SC(=O)[C@]2(C[C@@H]2C(N)=S)S1, energy change -51.9 ± 0.8 kcal/mol
* CN1SC([O-])=C=[S+]CC1C(N)=S, energy change -20.3 ± 0.8 kcal/mol
* N/C(S)=C/CCN1SC([O-])=C=[S+]1, energy change -9.8 ± 0.8 kcal/mol

* * *

# C=NC(C)=S.C[C@]12NN1[C@@H]2F
* C/C(S)=N/C[C@]1(F)N2N[C@@]21C, energy change -23.5 ± 0.8 kcal/mol
* C=[NH+][C@@](C)([S-])N1N2[C@H](F)[C@]21C, energy change 18.8 ± 0.8 kcal/mol

* * *

# C=C(N)N1CP1.CC12N=C1N2
* C=C(N)N1CPN2[C]NC21C, energy change -52.5 ± 0.8 kcal/mol

* * *

# C[C@H]1N[C@@H](O)OCC1=O
* CC(NC=O)C(=O)CO, energy change -10.2 ± 0.6 kcal/mol
* CC(N)C(=O)COC=O, energy change -4.2 ± 0.6 kcal/mol
* CC(/N=C/O)C(=O)CO, energy change 3.7 ± 0.6 kcal/mol
* C[C@H]1N2[C@@H](O)OC[C@]12O, energy change 17.6 ± 0.6 kcal/mol

* * *

# FSC(=S)O[C@H]1N[C@H]1F
* O=CC(F)NC(=S)SF, energy change -32.3 ± 0.6 kcal/mol
* N=CC(F)SC(=O)SF, energy change -23.1 ± 0.6 kcal/mol
* FC1C=N1.OC(=S)SF, energy change 18.5 ± 0.6 kcal/mol
* FS[C@]1(S)O[C@@H]2[C@H](F)N21, energy change 30.3 ± 0.7 kcal/mol
* F.FSC(=S)OC1C=N1, energy change 17.9 ± 0.6 kcal/mol

* * *

# C=C(C)NC(C)=S
* C=C(C)/N=C(\C)S, energy change 8.3 ± 0.5 kcal/mol
* C=C([S-])[NH+]=C(C)C, energy change 25.3 ± 0.5 kcal/mol
* C=C(C)NC(=C)S, energy change 16.8 ± 0.5 kcal/mol
* CC(=S)N=C(C)C, energy change 0.0 ± 0.5 kcal/mol
* C=C=C.CC(=N)S, energy change 43.4 ± 0.5 kcal/mol
* C.C=C(C)N=C=S, energy change 9.0 ± 0.5 kcal/mol

* * *

# C[C@H](F)[C@H](C)C(=S)CO
* C[C@@H]([C@H](C)F)[C@]1(S)CO1, energy change 12.8 ± 0.6 kcal/mol
* C/C=C(\S)CO.C=CF, energy change 28.2 ± 0.6 kcal/mol
* C/C=C(\C)C(=S)CO.F, energy change 10.8 ± 0.6 kcal/mol
* C[C@H](F)[C@H](C)/C(S)=C\O, energy change -1.4 ± 0.6 kcal/mol
* C=O.C[C@H](F)[C@H](C)C=S, energy change 21.7 ± 0.6 kcal/mol

* * *

# C/C(CCN)=C(\O)PN
* CC(CCN)/C(O)=P/N, energy change -6.2 ± 0.6 kcal/mol
* C=C(C)C(O)PN.C=N, energy change 26.0 ± 0.6 kcal/mol
* CC(=C=PN)CCN.O, energy change 19.2 ± 0.6 kcal/mol
* C=C(C)/C(O)=P/N.CN, energy change 14.8 ± 0.6 kcal/mol

* * *

# C[C@H]1O[C@@]2(CS2)S1
* CC=O.S=C1CS1, energy change 7.6 ± 0.5 kcal/mol
* CC1OC(=S)CS1, energy change -27.9 ± 0.5 kcal/mol
* CC=S.O=C1CS1, energy change 9.2 ± 0.5 kcal/mol
* C[C@H]1O[C@H](C=S)S1, energy change 2.5 ± 0.5 kcal/mol

* * *

# C=C1CC1C#N.CP/C(O)=N/O
* C=C1CC1C(=N)N(O)C(=O)PC, energy change -11.6 ± 0.8 kcal/mol
* CP/C(O)=N/O[C@]1(C)C[C@H]1C#N, energy change -32.0 ± 0.8 kcal/mol
* CPC(O)(CC1=C(C#N)C1)NO, energy change 6.2 ± 0.8 kcal/mol
* C=C1CC1C#N.CPC(=O)NO, energy change -2.0 ± 0.8 kcal/mol